Computed reactions, easiest found (gas phase, no zero-point energy; products apart; closed-shell steps only; machine-learned potential)

reaction, barrier, reaction energy (kcal/mol)
C/C(Cl)=C(/C)NO >> C=C(Cl)C(C)=N.O  41 ± 2  -27 ± 1
C/C(Cl)=C(/C)NO >> CC(=N)C(C)(O)Cl  42 ± 2  -48 ± 1
C/C(Cl)=C(/C)NO >> C/C(=N\O)C(C)Cl  51 ± 1  -16 ± 1
C/C(Cl)=C(/C)NO >> C=C(Cl)/C(C)=N/O.[H][H]  64 ± 1  +23 ± 1
C/C(Cl)=C(/C)NO >> C=C=C(C)NO.Cl  71 ± 1  +32 ± 1
CC1NC=C1[SiH2]O >> C/C=C(/C=N)[SiH2]O  26 ± 1  -13 ± 1
CC1NC=C1[SiH2]O >> C[C@@H]1[NH+]=C[C@H]1[SiH2][O-]  54 ± 1  +32 ± 1